Calculated reaction path (electronic energies, gas phase; ±0.5 kcal/mol)

C=C(C)C[S-] → C=C([CH2-])CS ([1,4] hydrogen shift)

Reactant (Å):
C 0.08 -1.30 0.35
S -0.26 -1.39 2.15
C -0.14 0.07 -0.22
C 0.75 1.15 0.32
C -1.07 0.32 -1.14
H -0.55 -2.01 -0.19
H 1.12 -1.59 0.17
H 0.51 2.12 -0.12
H 0.64 1.19 1.40
H 1.80 0.92 0.11
H -1.71 -0.46 -1.51
H -1.23 1.32 -1.53

Transition state (Å), 36.0 kcal/mol above it:
C 0.06 -1.20 0.23
S -0.03 -1.13 2.06
C -0.05 0.21 -0.34
C 0.73 1.18 0.35
C -0.95 0.40 -1.35
H -0.75 -1.83 -0.15
H 1.02 -1.65 -0.05
H 0.62 2.22 0.04
H 0.22 0.29 1.84
H 1.74 0.89 0.64
H -1.64 -0.38 -1.64
H -1.03 1.36 -1.84

Product (Å), at 35.0 kcal/mol:
C 0.08 -1.15 0.22
S -0.04 -1.19 2.05
C -0.04 0.25 -0.35
C 0.82 1.21 0.17
C -1.01 0.39 -1.33
H -0.71 -1.79 -0.17
H 1.05 -1.58 -0.05
H 0.79 2.23 -0.20
H 0.16 0.15 2.12
H 1.70 0.91 0.73
H -1.72 -0.40 -1.53
H -1.13 1.32 -1.87

Changing bonds at start, saddle and product (Å; atoms numbered as listed): C4–H9 1.09, 1.80, 2.32; S2–H9 2.83, 1.45, 1.35


C=C(S)/C(O)=C/C → CC1CC(S)=C1O (ring closure (ring of 4))

Reactant (Å):
C -1.38 0.15 -1.68
C -0.60 0.86 -0.86
S -0.26 2.59 -1.09
C 0.05 0.28 0.33
O 0.01 1.03 1.48
C 0.66 -0.91 0.32
C 1.29 -1.54 1.51
H -1.62 -0.87 -1.43
H -1.80 0.58 -2.58
H -1.39 2.88 -1.75
H -0.43 1.86 1.29
H 0.70 -1.42 -0.63
H 2.37 -1.66 1.36
H 1.14 -0.94 2.40
H 0.88 -2.53 1.69

Transition state (Å), 36.7 kcal/mol above it:
C -0.98 -0.07 -1.28
C -0.39 1.10 -0.72
S -0.47 2.75 -1.32
C 0.39 0.65 0.30
O 0.83 1.28 1.42
C 0.59 -0.75 0.08
C 0.65 -1.75 1.19
H -1.66 -0.65 -0.68
H -1.08 -0.19 -2.36
H -1.80 2.90 -1.30
H 0.41 2.14 1.45
H 1.10 -1.01 -0.84
H 1.68 -1.97 1.47
H 0.14 -1.38 2.08
H 0.19 -2.68 0.88

Product (Å), at 3.0 kcal/mol:
C -0.62 -0.24 -1.10
C -0.31 1.16 -0.59
S -0.83 2.77 -0.99
C 0.66 0.72 0.23
O 1.52 1.28 1.09
C 0.52 -0.73 -0.13
C 0.08 -1.66 0.99
H -1.60 -0.63 -0.84
H -0.42 -0.41 -2.15
H -2.04 2.72 -0.43
H 1.34 2.22 1.13
H 1.38 -1.13 -0.67
H 0.87 -1.77 1.74
H -0.80 -1.26 1.49
H -0.16 -2.65 0.60

Changing bonds at start, saddle and product (Å; atoms numbered as listed): C1–C6 3.05, 2.19, 1.57


COC1=N[C@@H](N)C[C@@]12CO2 → COC1=C(CO)CC(N)=N1

Reactant (Å):
C -1.09 2.17 -1.79
O 0.11 1.57 -1.29
C -0.08 0.63 -0.37
N -1.21 0.22 0.05
C -0.97 -0.78 1.10
N -1.91 -1.87 0.93
C 0.53 -1.14 1.02
C 1.12 0.01 0.25
C 2.48 0.14 -0.26
O 2.05 0.90 0.88
H -0.77 2.89 -2.53
H -1.73 1.41 -2.24
H -1.63 2.66 -0.98
H -1.20 -0.31 2.06
H -1.78 -2.56 1.67
H -1.75 -2.34 0.05
H 1.00 -1.27 2.00
H 0.65 -2.07 0.46
H 2.65 0.73 -1.15
H 3.19 -0.64 -0.04

Transition state (Å), 59.9 kcal/mol above it:
C -0.97 1.85 -2.18
O 0.20 1.11 -1.85
C 0.06 0.24 -0.85
N -1.08 0.00 -0.24
C -0.75 -0.74 0.90
N -1.82 -1.36 1.51
C 0.61 -1.50 0.53
C 1.20 -0.40 -0.23
C 2.10 0.52 0.56
O 1.17 0.82 1.57
H -0.67 2.53 -2.96
H -1.75 1.18 -2.53
H -1.33 2.39 -1.31
H 0.00 0.10 1.54
H -1.61 -2.00 2.25
H -2.58 -1.66 0.91
H 1.19 -1.84 1.37
H 0.28 -2.32 -0.11
H 2.38 1.41 -0.01
H 2.99 0.01 0.94

Product (Å), at -19.1 kcal/mol:
C -1.23 1.93 -1.92
O -0.00 1.38 -1.46
C -0.10 0.37 -0.58
N -1.31 -0.35 -0.48
C -1.07 -1.26 0.40
N -2.02 -2.13 0.84
C 0.33 -1.25 0.96
C 0.90 -0.08 0.21
C 2.27 0.46 0.35
O 2.53 0.98 1.66
H -0.96 2.74 -2.59
H -1.82 1.18 -2.45
H -1.82 2.32 -1.09
H 1.85 1.64 1.84
H -1.71 -2.99 1.27
H -2.86 -2.19 0.29
H 0.32 -1.12 2.04
H 0.84 -2.19 0.74
H 2.44 1.23 -0.41
H 3.02 -0.32 0.22

Bond lengths, start to saddle to product (Å; atoms in order): C5–H14 1.09, 1.29, 4.36; C8–O10 1.43, 2.17, 2.43; O10–H14 3.66, 1.38, 0.96